Calculated reaction energies (electronic energies, gas phase; products apart; closed-shell steps only; from a machine-learned potential, ±2 kJ/mol)

reactant: C=NOC(C)(O)O
product: C=NO.CC(=O)O
reaction energy: 0 kJ/mol

reactant: C=NOC(C)(O)O
product: C=NOC(C)=O.O
reaction energy: 17 kJ/mol

reactant: C=NOC(C)(O)O
product: CC(=O)O.CN=O
reaction energy: 54 kJ/mol

reactant: C=NOC(C)(O)O
product: C#N.CC(O)(O)O
reaction energy: -106 kJ/mol

reactant: C=NOC(C)(O)O
product: C=C(O)O.CN=O
reaction energy: 167 kJ/mol

reactant: C/C(=C(/F)C#N)N(C)N
product: C=C(C(F)=C=N)N(C)N
reaction energy: 127 kJ/mol